Computed reactions, easiest found (gas phase, electronic energies; reactants and products apart; from a machine-learned potential)

reaction, barrier, reaction energy (kcal/mol)
C/N=C\Cl.NN -> C/N=C\NN.Cl | 20.3 ± 0.4 | -2.3 ± 0.4
C/N=C\Cl.NN -> C=NC.Cl.N=N | 49.5 ± 0.4 | 19.9 ± 0.4
CC1(C=C=C=N)CCO1 -> C=C(C)C=C=C=N.C=O | 45.0 ± 2.1 | 8.1 ± 0.6
CC1(C=C=C=N)CCO1 -> C#CC=N.CC1=CCO1 | 60.8 ± 0.6 | 24.4 ± 0.6
CC1(C=C=C=N)CCO1 -> C=C.CC(=O)C=C=C=N | 63.7 ± 0.7 | 3.4 ± 0.6
CC1(C=C=C=N)CCO1 -> CC1(/C=C/C#N)CCO1 | 70.8 ± 0.7 | -40.1 ± 0.6